Calculated reaction path (gas phase, no zero-point energy; machine-learned potential, ±0.7 kcal/mol)

C=C(C)SC1(SC)CCC1 → CC(C)=S.CSC1=CCC1

24
reactant, positions in Å
C 1.198 -1.962 1.984
C 1.384 -1.236 0.878
C 2.109 -1.748 -0.328
S 0.850 0.458 0.897
C -0.587 0.477 -0.224
S -0.218 0.385 -1.987
C 0.816 1.846 -2.162
C -1.490 1.651 0.249
C -2.325 0.633 1.055
C -1.696 -0.505 0.220
H 1.583 -2.972 2.047
H 0.679 -1.558 2.842
H 2.998 -1.145 -0.517
H 2.408 -2.785 -0.179
H 1.482 -1.679 -1.216
H 1.704 1.756 -1.540
H 0.263 2.742 -1.891
H 1.105 1.907 -3.208
H -2.041 2.059 -0.597
H -1.003 2.457 0.796
H -3.405 0.737 1.001
H -2.016 0.589 2.095
H -1.365 -1.401 0.737
H -2.320 -0.781 -0.630

24
transition state, 45.7 kcal/mol above the reactant
C 0.530 -1.686 1.625
C 1.506 -1.018 0.859
C 2.334 -1.786 -0.132
S 1.391 0.643 0.767
C -0.796 0.483 -0.486
S -0.330 0.482 -2.158
C 0.604 2.015 -2.261
C -1.514 1.561 0.327
C -2.170 0.399 1.125
C -1.469 -0.575 0.172
H 0.543 -2.771 1.659
H 0.189 -1.195 2.529
H 3.296 -1.302 -0.279
H 2.492 -2.815 0.191
H 1.824 -1.797 -1.098
H 1.512 1.931 -1.668
H -0.000 2.849 -1.912
H 0.848 2.164 -3.310
H -2.239 2.091 -0.290
H -0.898 2.267 0.877
H -3.255 0.390 1.079
H -1.847 0.320 2.162
H -0.521 -1.295 0.872
H -1.915 -1.428 -0.326

24
product, 15.0 kcal/mol relative to the reactant
C 0.779 -1.488 2.014
C 1.599 -0.611 1.119
C 2.111 -1.272 -0.123
S 1.905 0.947 1.470
C -1.254 0.263 -0.969
S -0.409 0.257 -2.487
C 0.693 1.664 -2.230
C -1.595 1.385 -0.007
C -2.385 0.296 0.787
C -1.936 -0.674 -0.286
H 1.392 -2.318 2.369
H 0.389 -0.938 2.864
H 2.819 -0.639 -0.647
H 2.581 -2.226 0.126
H 1.268 -1.485 -0.784
H 1.372 1.482 -1.400
H 0.119 2.570 -2.053
H 1.262 1.777 -3.149
H -2.212 2.177 -0.430
H -0.751 1.819 0.528
H -3.457 0.478 0.839
H -2.003 0.103 1.790
H -0.045 -1.919 1.441
H -2.130 -1.722 -0.459

Bond lengths, start to saddle to product (Å; atoms in order): S4–C5 1.82, 2.53, 4.05; C10–H23 1.09, 1.38, 2.85; C1–H23 2.90, 1.35, 1.09


C[C@@]12O[C@@H](CNC1=S)S2 → CC(=O)C(=S)NCC=S

16
reactant, positions in Å
C -1.435 1.560 -0.955
C -0.448 0.669 -0.277
O -1.008 -0.019 0.859
C 0.242 -0.079 1.546
C 0.984 -1.292 1.035
N 0.920 -1.287 -0.416
C 0.276 -0.357 -1.140
S 0.290 -0.316 -2.783
S 0.864 1.469 0.774
H -2.205 0.956 -1.432
H -0.942 2.150 -1.724
H -1.882 2.214 -0.210
H 0.131 -0.063 2.626
H 0.500 -2.190 1.425
H 2.024 -1.273 1.366
H 1.441 -1.969 -0.940

16
transition state, 29.8 kcal/mol above the reactant
C -1.919 0.880 -1.097
C -0.750 0.387 -0.340
O -0.827 0.473 0.933
C 0.580 0.428 1.545
C 1.113 -0.951 1.203
N 1.111 -1.117 -0.237
C 0.362 -0.323 -1.025
S 0.479 -0.281 -2.671
S 1.399 1.809 0.841
H -1.562 1.588 -1.843
H -2.617 1.355 -0.417
H -2.388 0.062 -1.642
H 0.387 0.510 2.611
H 2.130 -1.035 1.576
H 0.494 -1.717 1.676
H 1.910 -1.526 -0.692

16
product, 2.0 kcal/mol relative to the reactant
C -2.212 0.538 -1.430
C -1.117 0.246 -0.447
O -1.263 0.423 0.744
C 1.518 0.560 1.951
C 1.115 -0.748 1.326
N 1.107 -0.760 -0.119
C 0.215 -0.260 -0.992
S 0.531 -0.200 -2.607
S 1.939 1.900 1.168
H -1.908 1.351 -2.087
H -3.102 0.811 -0.874
H -2.397 -0.325 -2.067
H 1.515 0.535 3.040
H 1.835 -1.505 1.649
H 0.146 -1.034 1.725
H 1.984 -0.991 -0.562

Changing bonds at start, saddle and product (Å; atoms numbered as listed): C2–S9 1.86, 2.84, 3.83; O3–C4 1.43, 1.54, 3.03